Loss of acetone: 4 computed examples (gas phase, no zero-point energy; products apart; closed-shell steps only)

(barrier, reaction energy; kcal/mol)
C=N/C=C(/O)C(C)C(C)(C)O | C=NC/C(O)=C/C.CC(C)=O | 45.2 ± 0.8 | +13.5 ± 0.8
CC(=O)CC(=O)CN(C)C | CC(C)=O.CN(C)C=C=O | 89.1 ± 0.7 | +33.8 ± 0.7
CC(C)(Br)OC=S | CC(C)=O.S=CBr | 38.8 ± 0.5 | +12.6 ± 0.5
CCC(=C=O)OC(C)C | CC(C)=O.CCC#CO | 62.5 ± 0.4 | +22.4 ± 0.4